Calculated reactions (electronic energies, gas phase; relative to separate molecules; closed-shell steps only; from a machine-learned potential)

reactant: CO/C(N)=C(\Cl)CC(=N)Cl
product: COC(=N)[C@]1(Cl)C[C@@]1(N)Cl
barrier: 1.19 ± 0.03 eV

reactant: CO/C(N)=C(\Cl)CC(=N)Cl
product: COC1=C(Cl)CC(=N)N1.Cl
barrier: 1.44 ± 0.03 eV

reactant: CO/C(N)=C(\Cl)CC(=N)Cl
product: CO/C(N)=C(\Cl)CC#N.Cl
barrier: 1.95 ± 0.03 eV

reactant: CO/C(N)=C(\Cl)CC(=N)Cl
product: CO/C(N)=C(\Cl)C=C=N.Cl
barrier: 2.30 ± 0.03 eV

reactant: CO/C(N)=C(\Cl)CC(=N)Cl
product: CO.N=C=C(Cl)CC(=N)Cl
barrier: 2.54 ± 0.03 eV

reactant: CO/C(N)=C(\Cl)CC(=N)Cl
product: CC(Cl)(CC(=N)Cl)C(N)=O
barrier: 2.81 ± 0.03 eV

reactant: CO/C(N)=C(\Cl)CC(=N)Cl
product: COC(N)=C=CC(=N)Cl.Cl
barrier: 3.24 ± 0.03 eV

reactant: C[C@H]1C[C@H]2CN(O1)S2
product: C=NOC(C)CC=S
barrier: 1.47 ± 0.09 eV

reactant: C[C@H]1C[C@H]2CN(O1)S2
product: C=CCC(C)ON=S
barrier: 2.05 ± 0.09 eV

reactant: C[C@H]1C[C@H]2CN(O1)S2
product: C=CCC1CN(O)S1
barrier: 2.86 ± 0.02 eV

reactant: COC(N)C(=O)F
product: COC(=[NH2+])C([O-])F
barrier: 2.19 ± 0.02 eV

reactant: COC(N)C(=O)F
product: COC(N)=C=O.F
barrier: 2.88 ± 0.02 eV

reactant: COC(N)C(=O)F
product: CO[C@H]1N[C@]1(O)F
barrier: 3.07 ± 0.02 eV

reactant: COC(N)C(=O)F
product: CO[C@H]1N[C@@]1(O)F
barrier: 3.24 ± 0.02 eV

reactant: COC(N)C(=O)F
product: COC(=O)C(N)F
barrier: 3.65 ± 0.02 eV

reactant: CCC#COC(=O)O
product: C#COC(=O)O.C=C
barrier: 4.74 ± 0.01 eV

reactant: CC1(Cl)OP1
product: C/C(Cl)=[PH+]\[O-]
barrier: 1.58 ± 0.02 eV

reactant: CC1(Cl)OP1
product: C/C(Cl)=[O+]\[PH-]
barrier: 1.70 ± 0.09 eV

reactant: CC1(Cl)OP1
product: CC(=O)PCl
barrier: 1.78 ± 0.02 eV

reactant: CC1(Cl)OP1
product: CC1=PO1.Cl
barrier: 1.98 ± 0.02 eV

reactant: CC1(Cl)OP1
product: C=C1OP1.Cl
barrier: 2.18 ± 0.02 eV

reactant: CC1(Cl)OP1
product: CPC(=O)Cl
barrier: 2.66 ± 0.09 eV

reactant: C/C=C\Cl.CC1SCSS1
product: C[C@H](CCl)[C@]1(C)SCSS1
barrier: 3.54 ± 0.03 eV

reactant: C[C@@](N)(P)[C@H]1N[C@]1(C)F
product: C[C-](F)/[NH+]=C/C(C)(N)P
barrier: 1.89 ± 0.03 eV

reactant: C[C@@](N)(P)[C@H]1N[C@]1(C)F
product: CC1=N[C@@H]1[C@](C)(N)P.F
barrier: 2.23 ± 0.03 eV

reactant: C#CC(=N)SC.N=C1C[C@H]2C[C@@H]12
product: CSC(N)=C=C[C@@H]1C(=N)[C@@H]2C[C@@H]21
barrier: 2.44 ± 0.04 eV

reactant: CCC(CC)CC(C)=O
product: C/C=C\CC.C=C(C)O
barrier: 2.68 ± 0.02 eV

reactant: CCC(CC)CC(C)=O
product: C=C(O)CC(CC)CC
barrier: 2.97 ± 0.02 eV

reactant: CCC(CC)CC(C)=O
product: CCC(/C=C(/C)O)CC
barrier: 3.08 ± 0.02 eV

reactant: CCC(CC)CC(C)=O
product: C=C=O.CCC(C)CC
barrier: 3.91 ± 0.02 eV

reactant: CCC(CC)CC(C)=O
product: C.CCC1CCC(=O)C1
barrier: 3.98 ± 0.02 eV

reactant: CCC(CC)CC(C)=O
product: CC.CC/C=C/C(C)=O
barrier: 4.09 ± 0.02 eV

reactant: C#CN1CC1=C.O=COPCF
product: C#CN1CC1CP(CF)OC=O
barrier: 1.43 ± 0.04 eV

reactant: C#CN1CC1=C.O=COPCF
product: C=C1CN=C=CC(OPCF)O1
barrier: 2.13 ± 0.04 eV

reactant: O=C(CBr)OCCS
product: OC1(CBr)OCCS1
barrier: 1.78 ± 0.02 eV

reactant: O=C(CBr)OCCS
product: O=C(CBr)SCCO
barrier: 2.17 ± 0.02 eV

reactant: O=C(CBr)OCCS
product: C=CS.O=C(O)CBr
barrier: 2.25 ± 0.02 eV

reactant: O=C(CBr)OCCS
product: O/C(=C/Br)OCCS
barrier: 3.06 ± 0.02 eV

reactant: CCO[C@](N)(F)[C@@H](C)F
product: CCOC(=N)C(C)F.F
barrier: 1.70 ± 0.03 eV

reactant: CCO[C@](N)(F)[C@@H](C)F
product: CC(F)C(=N)F.CCO
barrier: 2.71 ± 0.03 eV